Calculated reactions, lowest barriers found (electronic energies, gas phase; reactants and products apart; closed-shell steps only; machine-learned potential)

Reactions of CCC(Br)(CC(=N)O)OC
- CCC(Br)(CC(N)=O)OC: energy change -0.51 ± 0.03 eV; activation energy 1.64 ± 0.03 eV
- CCC(Br)(CC#N)OC.O: energy change 0.46 ± 0.03 eV; activation energy 3.07 ± 0.03 eV
- CC/C(Br)=C\C(=N)O.CO: energy change 0.93 ± 0.03 eV; activation energy 3.10 ± 0.03 eV
- CCC(O)(Br)CC(=N)OC: energy change -0.09 ± 0.03 eV; activation energy 3.73 ± 0.03 eV
- CCC(C)(Br)OC.N=C=O: energy change 0.13 ± 0.03 eV; activation energy 3.84 ± 0.03 eV
- CCC(C)(Br)OC.N#CO: energy change 1.20 ± 0.03 eV; activation energy 4.89 ± 0.03 eV

* * *

Reactions of C=CC(F)(N=S)/C(N)=C\C
- C=C[C@]1(F)NS[C@H](C)C1=N: energy change -1.45 ± 0.09 eV; activation energy 1.68 ± 0.09 eV
- C[C@H]1CC[C@](F)(N=S)C1=N: energy change -1.10 ± 0.09 eV; activation energy 2.95 ± 0.09 eV

* * *

Reactions of C[C@@]1(Cl)C[C@@H](Br)[C@]1(C)N=O
- C=C(Cl)CC(Br)/C(C)=N/O: energy change -0.78 ± 0.03 eV; activation energy 1.84 ± 0.03 eV

* * *

Reactions of [O+]#CC1(O)[BH2-]C1
- O=C1C[BH2-]C1=[OH+]: energy change 0.48 ± 0.02 eV; activation energy 0.82 ± 0.02 eV
- BC(=C)C(=O)O: energy change -1.43 ± 0.02 eV; activation energy 1.61 ± 0.02 eV
- O=CC1(O)BC1: energy change 0.14 ± 0.02 eV; activation energy 2.79 ± 0.02 eV

* * *

Reactions of CS/C=C(\C)N.C[C@H](Cl)[C@H]1C=N1
- CS[C@@H](C(C)=N)[C@@H]1N[C@H]1[C@H](C)Cl: energy change -1.58 ± 0.04 eV; activation energy 0.36 ± 0.04 eV
- CS[C@@H]([C@H](C)N)[C@@H]1N=C1[C@H](C)Cl: energy change -0.97 ± 0.04 eV; activation energy 0.96 ± 0.04 eV

* * *

Reactions of C=C1NCC(C)S1
- C=CCNC(C)=S: energy change 0.12 ± 0.02 eV; activation energy 2.47 ± 0.02 eV
- C=C=NCC(C)S: energy change 0.99 ± 0.02 eV; activation energy 3.07 ± 0.02 eV
- C/C=C/NC(C)=S: energy change -0.08 ± 0.02 eV; activation energy 3.64 ± 0.02 eV
- C=NC(=C)SCC: energy change 0.84 ± 0.02 eV; activation energy 4.50 ± 0.02 eV

* * *

Reactions of C1NS[C@H]2C[C@@H]12.N#C[C@@H]1N[C@H]1N
- N=C([C@@H]1N[C@H]1N)N1C[C@@H]2C[C@@H]2S1: energy change -0.57 ± 0.04 eV; activation energy 2.18 ± 0.04 eV

* * *

Reactions of FSC1NO1.O=c1[nH]scc1Cl
- O[C@]1(N2O[C@H]2SF)NSC=C1Cl: energy change 0.24 ± 0.04 eV; activation energy 1.70 ± 0.04 eV
- O=C1NS[C@H](N2O[C@@H]2SF)[C@H]1Cl: energy change -0.45 ± 0.04 eV; activation energy 2.26 ± 0.04 eV